Loss of acetylene: 4 computed examples (gas phase, electronic energies; products apart; closed-shell steps only)

reaction energy, barrier in kJ/mol
C=COC=O → C#C.O=CO: +110 ± 1, 247 ± 1
C=CC(C)(F)C(=C)N → C#C.C/C(N)=C(\C)F: +162 ± 2, 284 ± 2
C=COCN(C)PO → C#C.CN(CO)PO: +135 ± 2, 349 ± 2
C=C[C@](C)(Cl)C[C@@H](C)CF → C#C.C[C@@H](CF)C[C@@H](C)Cl: +157 ± 3, 479 ± 9